Lowest calculated barriers found (gas phase, no zero-point energy; products apart, ions in contact; from a machine-learned potential)

Reactant: CNC1CSN1
Product: C=S.CNC=N
Barrier: 181 ± 2 kJ/mol
Reaction energy: +3 ± 2 kJ/mol

Reactant: CNC1CSN1
Product: C/N=C/CSN
Barrier: 223 ± 2 kJ/mol
Reaction energy: -48 ± 2 kJ/mol

Reactant: N#C[C-]1C=CC(N)(C2=CC2)C=C1
Product: N#Cc1ccc(C2(N)[CH-]C2)cc1
Barrier: 93 ± 4 kJ/mol
Reaction energy: -64 ± 4 kJ/mol

Reactant: N#C[C-]1C=CC(N)(C2=CC2)C=C1
Product: N.N#Cc1ccc(C2=C[CH-]2)cc1
Barrier: 143 ± 9 kJ/mol
Reaction energy: +50 ± 5 kJ/mol

Reactant: N#C[C-]1C=CC(N)(C2=CC2)C=C1
Product: [CH-]=C(CN)c1ccc(C#N)cc1
Barrier: 226 ± 4 kJ/mol
Reaction energy: -96 ± 4 kJ/mol

Reactant: F[C@@H]1O[C@@H]1c1ccc(C(F)(F)F)cc1
Product: O=CC(F)c1ccc(C(F)(F)F)cc1
Barrier: 210 ± 9 kJ/mol
Reaction energy: -58 ± 4 kJ/mol

Reactant: F[C@@H]1O[C@@H]1c1ccc(C(F)(F)F)cc1
Product: O=C(F)Cc1ccc(C(F)(F)F)cc1
Barrier: 234 ± 9 kJ/mol
Reaction energy: -148 ± 4 kJ/mol

Reactant: F[C@@H]1O[C@@H]1c1ccc(C(F)(F)F)cc1
Product: O=C(CF)c1ccc(C(F)(F)F)cc1
Barrier: 282 ± 9 kJ/mol
Reaction energy: -75 ± 4 kJ/mol